Computed reactions and their energies (gas phase, electronic energies; products apart; closed-shell steps only; machine-learned potential, ±3 kJ/mol)

CC(C)(COCN)OCF

| product | reaction energy (kJ/mol) |
|---|---|
| C=N.CC(C)(CO)OCF | 71 |
| CC(C)(C=O)OCF.CN | 47 |
| CC(C)(C)OCF.NC=O | -49 |